Computed activation energies (gas phase, no zero-point energy; closed-shell steps only)

CC1(C)CC1(Br)N([NH2:1])[SH:2] → CC1(C)CC1(Br)N([NH3+:1])[S-:2] ([1,3] hydrogen shift): broken S2-H3; formed N1-H3; barrier 34 ± 1 kcal/mol

CC1(C)CC1(Br)[N:1](N)[SH:2] → CC1(C)CC1(Br)[N:1]=[NH2+].[SH-:2] (dissociation): broken N1-S2; barrier 39 ± 1 kcal/mol

C[C:1]1(C)C[C:2]1(Br)N(N)[SH:3] → C[CH:1](C)C/[C:2](Br)=[N+](\N)[S-:3] (rearrangement): broken C1-C2, S3-H4; formed C1-H4; barrier 61 ± 1 kcal/mol

CC/C(C[C:2](C)=[CH2:1])=C(\CCl)[SH:3] → CCC1=C(CCl)[S:3][CH2:1][CH:2](C)C1 (rearrangement): broken S3-H4; formed C1-S3, C2-H4; barrier 58 ± 2 kcal/mol

C[C:2](C/C(C[CH3:3])=C(\S)CCl)=[CH2:1] → C[C:2]1([CH3:1])C/C(=C(\S)CCl)C[CH2:3]1 (rearrangement): broken C3-H4; formed C1-H4, C2-C3; barrier 92 ± 1 kcal/mol

C[C:2](C/C(C[CH3:3])=C(\S)CCl)=[CH2:1] → C[CH:2]1C/C(=C(\S)CCl)C[CH2:3][CH2:1]1 (rearrangement): broken C3-H4; formed C1-C3, C2-H4; barrier 107 ± 1 kcal/mol

C1NSC([CH3:1])=C1[NH2:2] → C1NSC(=[CH2:1])C1=[NH:2].[H:3][H:4] (loss of hydrogen): broken C1-H3, N2-H4; formed H3-H4; barrier 65 ± 1 kcal/mol